Calculated reactions, lowest barriers found (electronic energies, gas phase; relative to separate molecules; machine-learned potential, ±3 kJ/mol)

reaction, barrier, reaction energy (kJ/mol)
C1OC[C@@H]2N[C@H]1O2>>N=CCOCC=O,153,-33
C1OC[C@@H]2N[C@H]1O2>>NC1COC=CO1,323,-80
C1OC[C@@H]2N[C@H]1O2>>[O-]C1C[OH+]CC=N1,380,+244
O=C1C=C1Br.S=CO/C=N/Br>>Br/N=C/O[C@H]1OC2=C[C@@]2(Br)S1,98,+24
O=C1C=C1Br.S=CO/C=N/Br>>S=CO[C@H]1OC2=C(Br)[C@@H]2N1Br,130,+85
O=C1C=C1Br.S=CO/C=N/Br>>SC(O/C=N/Br)OC1=C=C1Br,154,+88